Isomers, calculated energies in kcal/mol (electronic energies, gas phase; best shapes found; machine-learned potential)

isomer,energy
C#C[C@@](Cl)(CC)[C@H](N)C=O,0.0
C#CC(Cl)(CC)/C(N)=C\O,9.8 ± 0.7
CCC(Cl)=C=CO/C=C/N,15.1 ± 0.7

isomer,energy
C#C/C(=N\CC)OC(C)C,0.0
C=C=C(/N=C/C)OC(C)C,5.1 ± 0.7
C=NC(=C=CC)OC(C)C,8.2 ± 0.7
C=C=C(/N=C\C)OC(C)C,10.1 ± 0.7

isomer,energy
CC/C(O)=C(/Cl)C=O,0.0
C[C@@H]1OC=C(Cl)[C@@H]1O,8.8 ± 0.6
C/C=C(O)/C(Cl)=C\O,10.9 ± 0.6
C/C=C(O)\C(Cl)=C/O,14.9 ± 0.6
O/C=C(/Cl)C1(O)CC1,25.6 ± 0.6
C=C(O)/C(Cl)=C\OC,25.6 ± 0.6
CCC1(O)OC=C1Cl,26.9 ± 0.6

isomer,energy
CO[C@@H](C)[C@]1(Cl)COPC1,0.0
CO[C@@H](C)[C@](Cl)(C=O)CP,19.0 ± 0.7
CO[C@@H](C)[C@@]1(Cl)CP[C@H]1O,20.4 ± 0.7

isomer,energy
O=NC1=CCC(=O)O1,0.0
O=Nc1ccc(O)o1,4.0 ± 0.6
O=C1CC2ON=C2O1,16.6 ± 0.6
O=C/C=C\C(=O)N=O,23.0 ± 2.1

isomer,energy
CC1=C(N)C(=C=S)OCC1,0.0
C=C(C)/C(N)=C1\OCC1=S,4.2 ± 0.7
C=C(C)C(=N)C1=C(S)CO1,16.1 ± 0.7

isomer,energy
CC(C)(Cl)N1NC(=S)O1,0.0
CC(C)(Cl)N(O)N=C=S,1.4 ± 0.6
CC(C)(Cl)N1N=C(S)O1,7.3 ± 0.6

isomer,energy
C=C/C(CCN=C)=N\C,0.0
C=C=C(CCN=C)NC,14.7 ± 0.6
C=C=C(CCNC)N=C,19.1 ± 0.6
C=C=C1CCN(C)N1C,25.6 ± 0.6

isomer,energy
C/C=N/C1=NC=C(C)CN1,0.0
C/C=N\C1=NC=C(C)CN1,3.1 ± 0.7
CCNC1=NCC(C)=C=N1,42.0 ± 0.7
CC/N=C1\N=C=C(C)CN1,48.7 ± 0.7
C=C1[C]N=C(NCC)NC1,57.9 ± 0.7

isomer,energy
N#CCC1CCSC1,0.0
C[C@@H]1CCS[C@@H]1C#N,0.7 ± 0.6
N=C1C[C@@H]2CCS[C@H]12,20.1 ± 0.6
NC1=C[C@@H]2CCS[C@H]12,21.2 ± 0.6
C=C[C@H]1CC(=N)[C@H]1S,39.2 ± 0.6
NC1=CC(CC=S)C1,42.5 ± 0.6
N#CCC1[CH-][SH+]CC1,59.1 ± 0.6